Easiest reactions found, calculated (gas phase, electronic energies; products apart)

{"reactant": "CC(C)=C(S)CP", "reactions_kcal_mol": [{"product": "CC(C)C(=S)CP", "barrier": 49.9, "reaction_energy": -3.6, "error": 0.5}, {"product": "CC(C)C1(S)CP1", "barrier": 53.6, "reaction_energy": -2.6, "error": 2.1}, {"product": "C=C(C)C(=S)CP.[H][H]", "barrier": 54.9, "reaction_energy": 29.9, "error": 0.5, "type": "loss of hydrogen"}, {"product": "C=C(C)C(S)CP", "barrier": 82.2, "reaction_energy": 2.6, "error": 0.5, "type": "[1,3] hydrogen shift"}]}